Calculated relative energies of isomers, eV (gas phase, no zero-point energy; best shapes found)

isomer,energy
CC(N)C(F)=C=C=O,0.00
CC(F)C(=N)C#CO,0.66 ± 0.02
C=CNC(F)=C=CO,0.73 ± 0.02
CC/N=C(\F)C#CO,0.78 ± 0.02
C=CC(N)(F)C#CO,0.95 ± 0.03
C[C@@H]1N[C@]1(F)C#CO,1.45 ± 0.02

isomer,energy
CC(=O)C(C)(C)Br,0.00
CC(C)(Br)CC=O,0.24 ± 0.02
CC1(C)OC1CBr,1.03 ± 0.02
CC(C)(Br)C1CO1,1.17 ± 0.02
C[C@@H](CBr)[C@H]1CO1,1.29 ± 0.02

isomer,energy
C/C(=N\C(=O)O)C1(C)CO1,0.00
C=C(CO)C(=C)N=C(O)O,0.19 ± 0.03
C=C(N=C(O)O)C1(C)CO1,0.50 ± 0.03
CC1(C2=NC(O)(O)C2)CO1,1.19 ± 0.03
CC12COC(O)(O)N=C1C2,1.32 ± 0.03

isomer,energy
C[SiH2]SC(=O)C(C)C,0.00
C[SiH2]S[C@@]1(O)C[C@@H]1C,1.26 ± 0.02
CCC[C-](O)/[S+]=[SiH]/C,2.44 ± 0.02

isomer,energy
CC(=O)[C@@H]1CC[C@@H](N)C1,0.00
CC1=C(C)OC(N)CC1,0.27 ± 0.03
CC(=O)C(C)CCC=N,0.46 ± 0.03
C/C(O)=C(/C)CCC=N,0.97 ± 0.03

isomer,energy
O=C1NOC1=C=S,0.00
N=C([O-])C(=O)C#[S+],0.18 ± 0.09
OC1=NOC1=C=S,0.43 ± 0.02